Isomers, calculated energies in eV (gas phase, no zero-point energy; best shapes found; from a machine-learned potential, ±0.03 eV)

CC1C=CNC=N1  0.00
CC1=NC=NCC1  0.01
CC1CC=NC=N1  0.18
CC1=CC(N)C=N1  0.32
CC1=N[C@@H]2N[C@@H]2C1  0.68
C=C1C[C@H]2N[C@H]2N1  0.94
C=C(C)/N=C\C=N  0.97

NC1=C(S)CC(S)C1  0.00
N=C1C[C@@H](S)C[C@@H]1S  0.11
N[C@@]12C[C@@H](C[C@H]1S)S2  0.39
C/C(N)=C(/S)CC=S  0.71
C/C(S)=C(/N)CC=S  0.77
[NH2+]=C1C[C@@H](S)C[C@H]1[S-]  0.89

CC(=S)C(=S)C(=S)C#CCN  0.00
C=C1SSC1C(=S)C#CCN  0.01
CC(=S)C1SNCC#CC1=S  0.36
CC(=S)C(=S)C1C#CCNS1  0.96

CC1=C=C=NC(O)CSS1  0.00
CC(=S)C=C=NSCC=O  0.10
CC1=C=C=NSCC(O)S1  0.62
CC(=S)C#CNSCC=O  0.78
CC(=S)C#CN1SCC1O  1.21

CC(N)C1=CN=CCC1  0.00
CC(N)C1=CCCN=C1  0.01
C[C@@H]1N[C@]12C=NCCC2  0.49
C=C/C(=C\N=C)C(C)N  0.86
CC(N)C1=CCC=[NH+][CH-]1  1.01

C[C@@]1([C@@H](F)CCl)C=CCCC1  0.00
C[C@]12CCCC[C@H]1[C@H](Cl)[C@@H]2F  0.11
C=CC[C@](C)(C=C)[C@@H](F)CCl  1.01

CCC(=O)C(C)(C=N)NO  0.00
C/C=C(/O)C(C)(C=N)NO  0.59
C/C=C1/O[C@@H](N)[C@]1(C)NO  0.62

C1=C2NCCCC2CC1  0.00
C=CCC1CCCC1=N  0.54
C=NC1=CCCC1CC  0.79
C1CN[C@@]23C[C@@H]2C[C@H]3C1  1.44

CCC1=C(C)C(S)OC1=S  0.00
C/C=C1\C(=S)OCC1(C)S  0.42
CC[C@@]1(C=S)S[C@]1(C)C=O  0.90
CCC(=C=S)C(C)(S)C=O  1.19
C/C=C1\C(=S)[C@@H](O)[C@]1(C)S  1.29
CC[C@@]1([C]S)S[C@]1(C)C=O  2.68

ClC1CCNC1  0.00
ClCC1CNC1  0.90
ClC[C-]1C[NH2+]C1  3.69